[1,2] shift of a group, calculated barrier (gas phase, no zero-point energy; closed-shell steps only)

barrier in kJ/mol
ClCCSOBr | O=S(Br)CCCl | 48 ± 9
CC1=CCC1SF | CC1=CC[CH-][S+]1F | 172 ± 2
CN1CNOC(CS)C1 | CN1CC(CS)[NH+]([O-])C1 | 254 ± 9
CS(=O)/C=C/O | CSO/C=C/O | 303 ± 2
O=C1CONCO1 | O=C1C[NH+]([O-])CO1 | 247 ± 9
N/C(=C/F)SS | N[C]C(F)SS | 215 ± 2